Computed reactions, easiest found (gas phase, electronic energies; relative to separate molecules; products apart, ions in contact; closed-shell steps only; from a machine-learned potential)

{
 "reactant": "CNC1(Br)C[SiH2]1",
 "reactions_ev": [
  {
   "product": "CN[C]C[SiH2]Br",
   "barrier": 0.6,
   "reaction_energy": -0.78,
   "error": 0.02
  },
  {
   "product": "C/[NH+]=C1/C[SiH2]1.[Br-]",
   "barrier": 0.87,
   "reaction_energy": 0.59,
   "error": 0.02,
   "type": "dissociation"
  },
  {
   "product": "C/N=C(\\Br)[SiH2]C",
   "barrier": 1.79,
   "reaction_energy": -1.21,
   "error": 0.09
  },
  {
   "product": "CN[C@H]1[SiH2][C@H]1Br",
   "barrier": 2.47,
   "reaction_energy": 0.43,
   "error": 0.02
  }
 ]
}

{
 "reactant": "C=NC(C)CC.N=CSO",
 "reactions_ev": [
  {
   "product": "CC/C(C)=N/CC(N)SO",
   "barrier": 1.65,
   "reaction_energy": -0.87,
   "error": 0.03,
   "type": "addition"
  },
  {
   "product": "CC/C(C)=N/CNCSO",
   "barrier": 1.82,
   "reaction_energy": -0.52,
   "error": 0.03,
   "type": "addition"
  }
 ]
}

{
 "reactant": "C=C(N)[SiH2]Br.C=C=NC#CCl",
 "reactions_ev": [
  {
   "product": "C=C1CC(N)([SiH2]Br)C(Cl)=C=N1",
   "barrier": 0.38,
   "reaction_energy": -1.48,
   "error": 0.04,
   "type": "[4+2] cycloaddition"
  },
  {
   "product": "C=C=[N+]1[C-]=C(Cl)CC1(N)[SiH2]Br",
   "barrier": 0.89,
   "reaction_energy": -0.21,
   "error": 0.03,
   "type": "[3+2] cycloaddition"
  },
  {
   "product": "C=CN=C=C(Cl)[SiH](Br)C(=C)N",
   "barrier": 1.32,
   "reaction_energy": -2.61,
   "error": 0.03,
   "type": "addition"
  },
  {
   "product": "C=C(N)[SiH](Br)C(=C)N=C=CCl",
   "barrier": 1.57,
   "reaction_energy": -2.32,
   "error": 0.03,
   "type": "addition"
  }
 ]
}

{
 "reactant": "CN/C(CBr)=N/C(=O)CS",
 "reactions_ev": [
  {
   "product": "CN/C(CBr)=N/C1(O)CS1",
   "barrier": 1.27,
   "reaction_energy": 0.85,
   "error": 0.03
  },
  {
   "product": "C=S.CNC(CBr)N=C=O",
   "barrier": 2.61,
   "reaction_energy": 1.45,
   "error": 0.03
  },
  {
   "product": "CN/C(CBr)=N/C(O)=C\\S",
   "barrier": 2.85,
   "reaction_energy": 0.7,
   "error": 0.03,
   "type": "[1,3] hydrogen shift"
  },
  {
   "product": "CN/C(=C/Br)N=C=O.CS",
   "barrier": 3.2,
   "reaction_energy": 1.11,
   "error": 0.03,
   "type": "loss of methanethiol"
  }
 ]
}

{
 "reactant": "C[C@H]1[C@H](O)N1N",
 "reactions_ev": [
  {
   "product": "CC(C=O)NN",
   "barrier": 1.83,
   "reaction_energy": -0.74,
   "error": 0.02
  },
  {
   "product": "CCC(O)N=N",
   "barrier": 1.97,
   "reaction_energy": -0.8,
   "error": 0.02
  },
  {
   "product": "C/C=[N+](/N)[CH-]O",
   "barrier": 2.17,
   "reaction_energy": 1.15,
   "error": 0.02,
   "type": "ring opening"
  },
  {
   "product": "C[C-]1C(O)N1[NH3+]",
   "barrier": 2.7,
   "reaction_energy": 2.53,
   "error": 0.02,
   "type": "[1,3] hydrogen shift"
  }
 ]
}

{
 "reactant": "C=C=C(/N=C(/C)F)NC",
 "reactions_ev": [
  {
   "product": "C=C1C(NC)=NC1(C)F",
   "barrier": 1.36,
   "reaction_energy": -0.71,
   "error": 0.03,
   "type": "ring closure (ring of 4)"
  }
 ]
}

{
 "reactant": "C=C=C1CC1=N.OCNCS",
 "reactions_ev": [
  {
   "product": "C=C(SCNCO)C1=C(N)C1",
   "barrier": 1.11,
   "reaction_energy": -1.88,
   "error": 0.03,
   "type": "addition"
  },
  {
   "product": "C=CC1(SCNCO)CC1=N",
   "barrier": 1.52,
   "reaction_energy": -1.76,
   "error": 0.09,
   "type": "addition"
  }
 ]
}

{
 "reactant": "S=C=C=C=CS",
 "reactions_ev": [
  {
   "product": "S=C=C=C1CS1",
   "barrier": 1.87,
   "reaction_energy": -0.15,
   "error": 0.09
  },
  {
   "product": "S=CC#CC=S",
   "barrier": 2.04,
   "reaction_energy": -0.09,
   "error": 0.02,
   "type": "[1,5] hydrogen shift"
  },
  {
   "product": "S=C=C=CC=S",
   "barrier": 2.13,
   "reaction_energy": -0.33,
   "error": 0.09,
   "type": "[1,3] hydrogen shift"
  },
  {
   "product": "S=C=CC1=CS1",
   "barrier": 2.16,
   "reaction_energy": 0.51,
   "error": 0.09
  }
 ]
}

{
 "reactant": "CC[C@H]1S[C@@H]2C[C@]12F",
 "reactions_ev": [
  {
   "product": "CC/C=C(\\F)CC=S",
   "barrier": 2.12,
   "reaction_energy": -0.43,
   "error": 0.09
  },
  {
   "product": "CC[C@@H]1C[C@@]1(F)C=S",
   "barrier": 2.63,
   "reaction_energy": -0.16,
   "error": 0.09
  },
  {
   "product": "C=C[C@@]1(F)S[C@@H]1CC",
   "barrier": 2.74,
   "reaction_energy": -0.44,
   "error": 0.09
  },
  {
   "product": "CCC(S)C1(F)C=C1",
   "barrier": 2.76,
   "reaction_energy": 0.78,
   "error": 0.09
  },
  {
   "product": "C[C@H]1CS[C@@H]2C[C@]12F",
   "barrier": 3.43,
   "reaction_energy": -0.69,
   "error": 0.03
  }
 ]
}

{
 "reactant": "CCB1COC1.CN1OC1(C)C",
 "reactions_ev": [
  {
   "product": "CC(C)=O.CNC(C)B1COC1",
   "barrier": 1.48,
   "reaction_energy": -1.86,
   "error": 0.04
  }
 ]
}

{
 "reactant": "C=C1COC1[Si](C)(C)N",
 "reactions_ev": [
  {
   "product": "C=C=C[Si](C)(C)N.C=O",
   "barrier": 2.68,
   "reaction_energy": 0.58,
   "error": 0.03,
   "type": "retro-[2+2] cycloaddition"
  },
  {
   "product": "C=[Si](C)N.CC1=COC1",
   "barrier": 2.69,
   "reaction_energy": 2.24,
   "error": 0.03
  },
  {
   "product": "C.C=C1COC1[Si](C)=N",
   "barrier": 3.61,
   "reaction_energy": 2.2,
   "error": 0.03,
   "type": "loss of methane"
  },
  {
   "product": "C[Si@]1(N)CC[C@@H]2CO[C@H]21",
   "barrier": 4.77,
   "reaction_energy": 0.25,
   "error": 0.03
  }
 ]
}

{
 "reactant": "C/N=C/C(C)(O)CNC",
 "reactions_ev": [
  {
   "product": "CNC[C@]1(C)O[C@@H]1NC",
   "barrier": 2.04,
   "reaction_energy": 0.85,
   "error": 0.03
  },
  {
   "product": "C=C(/C=N/C)CNC.O",
   "barrier": 3.18,
   "reaction_energy": 0.7,
   "error": 0.03,
   "type": "loss of water"
  },
  {
   "product": "CN=C=C(C)CNC.O",
   "barrier": 3.35,
   "reaction_energy": 1.14,
   "error": 0.03,
   "type": "loss of water"
  },
  {
   "product": "CN[C@H]1CNC[C@@]1(C)O",
   "barrier": 3.95,
   "reaction_energy": -0.28,
   "error": 0.03
  },
  {
   "product": "C/N=C/C(C)=O.CNC",
   "barrier": 4.1,
   "reaction_energy": 0.72,
   "error": 0.03,
   "type": "loss of dimethylamine"
  },
  {
   "product": "C.C/N=C/C(=O)CNC",
   "barrier": 4.23,
   "reaction_energy": 0.59,
   "error": 0.03,
   "type": "loss of methane"
  },
  {
   "product": "C=NC.CNCC(C)=O",
   "barrier": 4.23,
   "reaction_energy": 0.84,
   "error": 0.03
  }
 ]
}